Reactions found by calculation (gas phase, no zero-point energy; relative to separate molecules; products apart, ions in contact; closed-shell steps only)

CC(=[O:1])[O:2][OH:3].c1cc[cH:5]c([OH:4])c1 → C1=CC(=[O:4])[CH:5]([OH:3])C=C1.CC([OH:1])=[O:2] (exchange): broken O2–O3, O4–H6; formed O1–H6, O3–C5; Ea = 25 ± 1 kcal/mol; ΔE -40 ± 1 kcal/mol

CC(=[O:1])[O:2][OH:3].Oc1cc[cH:5][cH:4]c1 → CC([OH:1])=[O:2].OC1=C[C@@H:4]2[O:3][C@@H:5]2C=C1 (exchange): broken O2–O3, O3–H6; formed O1–H6, O3–C4, O3–C5; Ea = 26 ± 1 kcal/mol; ΔE -19 ± 1 kcal/mol

O=C(OO)[CH3:1].O[c:2]1cc[cH:3]cc1 → O=C(OO)[CH2:1][C:2]1(O)C=C[CH2:3]C=C1 (addition): broken C1–H4; formed C1–C2, H4–C3; Ea = 70 ± 1 kcal/mol; ΔE 14 ± 1 kcal/mol

O=C(OO)[CH3:1].Oc1c[cH:2]cc[cH:3]1 → O=C(OO)[CH2:1][CH:3]1C=C[CH2:2]C=C1O (addition): broken C1–H4; formed C1–C3, H4–C2; Ea = 77 ± 1 kcal/mol; ΔE 11 ± 1 kcal/mol

* * *

N/[C:2]([O-])=N\[CH2:1][CH:3]1CC[CH2:4]1 → C1C[CH:4]=[CH:3]1.N[CH:2]([O-])N=[CH2:1] (fragmentation): broken C1–C3, C4–H5; formed C2–H5; Ea = 83 ± 1 kcal/mol; ΔE 63 ± 1 kcal/mol

* * *

O=NC#C[N:1]1[CH2:2][CH2:3][C:4]1=O → O=NC#C[N:1]=[C:4]=O.[CH2:2]=[CH2:3] (retro-[2+2] cycloaddition): broken N1–C2, C3–C4; Ea = 52 ± 1 kcal/mol; ΔE 21 ± 1 kcal/mol

O=C1C[CH2:2]N1C#CN=[O:1] → O=C1C[CH:2]=[N+]1[C-]=C=N[OH:1] ([1,6] hydrogen shift): broken C2–H3; formed O1–H3; Ea = 71 ± 2 kcal/mol; ΔE 27 ± 1 kcal/mol

O=NC#C[N:1]1C[CH2:2][C:3]1=O → O=NC#C[NH:1]C[CH:2]=[C:3]=O (rearrangement): broken N1–C3, C2–H4; formed N1–H4; Ea = 72 ± 1 kcal/mol; ΔE 13 ± 1 kcal/mol